Isomers, calculated energies in kcal/mol (gas phase, electronic energies; best shapes found; from a machine-learned potential)

C/C=C\C(P)=C\Cl < C[C@@H]1C=C(P)[C@@H]1Cl < P[C@H]1[C@H](Cl)[C@@H]2C[C@H]12 < C[C@@]12C[C@@]1(P)[C@@H]2Cl
0.0, 4.6 ± 0.5, 11.5 ± 0.5, 21.0 ± 0.5

---

C/C(C(=O)CS)=C(/N)Cl < C/C(C(=N)Cl)=C(\O)CS < C/C(=C(\O)C=S)C(N)Cl < CC(/C(O)=C\S)=C(/N)Cl
0.0, 9.5 ± 0.6, 13.1 ± 0.6, 16.6 ± 0.6

---

CCC(=O)C(F)(F)C(C)(C)C < C=C(OC)C(F)(F)C(C)(C)C < CC(C)(C)C(F)(F)C1CCO1 < COC1(C)CC(C)(C)C1(F)F
0.0, 20.4 ± 0.8, 21.6 ± 0.8, 22.6 ± 0.8

---

C/C(N)=C(/C=C=O)P(C)Cl < CP1C(=O)C=C1C(C)(N)Cl < COC1=PC(C(C)(N)Cl)=C1
0.0, 15.9 ± 0.7, 57.7 ± 0.7

---

CS(=O)[SiH2]CC(F)(F)F < C[S+](O)[SiH-]CC(F)(F)F < [CH2-][S+](O)[SiH2]CC(F)(F)F
0.0, 19.3 ± 0.6, 21.6 ± 0.6

---

C/C(N)=C1/COCS1 < COCC1SCC1=N ≈ CO/C=C(\[S-])C(C)=[NH2+] < C=C(N)C(=S)COC < COCC1=C(N)CS1 < COC/C(S)=C1\CN1 < C=[O+]C/C([S-])=C(\C)N
0.0, 15.7 ± 0.6, 15.7 ± 0.6, 15.8 ± 0.6, 19.4 ± 0.6, 46.4 ± 0.6, 48.7 ± 2.1